Calculated relative energies of isomers, kcal/mol (gas phase, electronic energies; best shapes found; machine-learned potential)

| isomer | energy |
|---|---|
| CPC/C(N[O-])=C(\N)C(=[NH2+])Cl | 0.0 |
| CPCC(N=O)/C(N)=C(\N)Cl | 9.1 ± 0.8 |
| CPCC([N-]O)C(=N)C(=[NH2+])Cl | 38.1 ± 2.1 |